Lowest calculated barriers found (gas phase, no zero-point energy; reactants and products apart; closed-shell steps only; machine-learned potential)

product, barrier, reaction energy (kJ/mol)

C=C1CC12NO2
C=C=C.N=C=O	106 ± 9	-294 ± 2
C=C1C/C1=[NH+]/[O-]	181 ± 9	-24 ± 2

CC1CC([SH+][BH-]2CC2C=S)O1
C[C@@H]1C[C@@H](SBCCC=S)O1	87 ± 3	-137 ± 3
CC(O)C/C=[S+]/[BH-]1CC1C=S	130 ± 3	-57 ± 3
C=CC.O=C[SH+][BH-]1CC1C=S	238 ± 3	53 ± 3
C=C([BH2-][SH+]C1CC(C)O1)C=S	272 ± 3	-6 ± 3

S=C=C=C1CC1.[C-]#[N+]C(=O)C=C=O
O=C=CC(=O)[N+]#CC1(C#C[S-])CC1	32 ± 4	-33 ± 4
[C-]#[N+]C(=O)C1C(=O)CCC#CC1=S	148 ± 4	-139 ± 4

C/C=C(\C)N(C)N
CC/C(C)=[N+](\C)[NH-]	293 ± 2	41 ± 2